Lowest calculated barriers found (gas phase, no zero-point energy; reactants and products apart; ±0.9 kcal/mol)

From COC(=O)OCC(N)=O.Oc1ccccc1
* COC(=O)OC[C@@](N)(O)[C@@H]1C=CC=CC1=O, barrier 31.2 kcal/mol   ΔE = 17.0 kcal/mol  (addition)

* * *

From COC(=O)OCC#N.Oc1ccccc1
* COC(=O)OCC(=N)C1C=CC=CC1=O, barrier 30.4 kcal/mol   ΔE = 7.7 kcal/mol  (addition)
* CO[C@@](O)(OCC#N)[C@@H]1C=CC=CC1=O, barrier 38.1 kcal/mol   ΔE = 19.2 kcal/mol  (addition)
* COC(=O)OC/C=N/C1C=CC=CC1=O, barrier 51.2 kcal/mol   ΔE = 17.5 kcal/mol  (addition)
* COC(=O)OC(C#N)C1(O)C=CCC=C1, barrier 59.4 kcal/mol   ΔE = 10.3 kcal/mol  (addition)

* * *

From COC(=O)OCF.Oc1ccccc1
* CO[C@@](O)(OCF)[C@H]1C=CC=CC1=O, barrier 37.1 kcal/mol   ΔE = 17.6 kcal/mol  (addition)
* COC(O)(OCF)Oc1ccccc1, barrier 42.6 kcal/mol   ΔE = 6.3 kcal/mol  (addition)
* COC(=O)O[C@@H](F)[C@@H]1C=CCC=C1O, barrier 82.3 kcal/mol   ΔE = 7.2 kcal/mol  (addition)

* * *

From C=P.COC(=O)OCc1ccc(C(F)(F)F)cc1
* C=POC(OC)OCc1ccc(C(F)(F)F)cc1, barrier 50.8 kcal/mol   ΔE = -5.3 kcal/mol  (addition)

* * *

From C=P.COC(=O)OCC1CC1
* C=POC(OC)OCC1CC1, barrier 50.4 kcal/mol   ΔE = -4.8 kcal/mol  (addition)
* C=[PH](C)OC(=O)OCC1CC1, barrier 52.6 kcal/mol   ΔE = -23.4 kcal/mol
* C=POCC1CC1.COC=O, barrier 56.5 kcal/mol   ΔE = -5.0 kcal/mol
* C=POC.O=COCC1CC1, barrier 56.9 kcal/mol   ΔE = -4.6 kcal/mol
* CCPOC(=O)OCC1CC1, barrier 63.1 kcal/mol   ΔE = -42.2 kcal/mol
* COC(=O)OCC1(CP)CC1, barrier 65.2 kcal/mol   ΔE = -26.3 kcal/mol  (addition)
* COC(=O)OCC1(PC)CC1, barrier 65.7 kcal/mol   ΔE = -30.1 kcal/mol  (addition)

* * *

From C=P.COC(=O)OCNC(C)=O
* C=C(NCOC(=O)OC)OPC, barrier 30.4 kcal/mol   ΔE = -5.7 kcal/mol  (addition)
* COC(=O)OC/N=C(/C)OPC, barrier 41.4 kcal/mol   ΔE = -14.8 kcal/mol  (addition)
* C=POC(C)NCOC(=O)OC, barrier 47.5 kcal/mol   ΔE = -12.0 kcal/mol  (addition)
* C=PNCOC(=O)OC.CC=O, barrier 53.1 kcal/mol   ΔE = 5.0 kcal/mol